Partners for CC(=O)Cl: lowest computed barriers found (gas phase, no zero-point energy; relative to separate molecules; products apart, ions in contact)

| partner | products | barrier (kcal/mol) | reaction energy (kcal/mol) |
|---|---|---|---|
| methylborane | CBCl.CC=O | 7.4 ± 0.4 | -27.6 ± 0.4 |
| nitrone | C=[N+](C)OC(C)=O.[Cl-] | 8.5 ± 0.6 | 6.3 ± 0.6 |
| N,N-dimethylvinylamine | CC(=O)CC(Cl)N(C)C | 11.5 ± 0.6 | -20.1 ± 0.6 |
| hydroxyborane | CC(=O)[OH+][BH2-]Cl | 16.2 ± 0.4 | -4.2 ± 0.4 |
| hydrogen peroxide | CC(=O)OO.Cl | 18.7 ± 0.5 | -13.4 ± 0.4 |
| formonitrile oxide | CC1(Cl)OC=NO1 | 19.6 ± 0.5 | -29.8 ± 0.5 |
| boron trifluoride | CC(=O)F.FB(F)Cl | 20.6 ± 0.6 | 11.8 ± 0.6 |
| phosphine | CC(=O)[PH3]Cl | 21.9 ± 0.4 | 12.4 ± 0.4 |
| ozone | CC(=O)OOOCl | 29.4 ± 1.4 | -11.3 ± 1.3 |
| isoprene | CC1=CCOC(C)(Cl)C1 | 30.1 ± 0.6 | -19.5 ± 0.6 |
| 1,3-butadiene | CC1(Cl)CC=CCO1 | 31.2 ± 0.6 | -18.6 ± 0.6 |